Isomers by computed energy, eV (electronic energies, gas phase; best shapes found; ±0.03 eV)

C=CC1=C(O)C(=O)C(C)NC1 < C/C=C1/CNC(C)C(=O)C1=O < CC1NCC2=CCOC2=C1O < C=C/C=C(\O)C(=O)C(C)N=C
0.00, 0.34, 0.45, 0.87